Loss of dimethylamine, calculated barrier and reaction energy (gas phase, no zero-point energy; products apart; closed-shell steps only; machine-learned potential, ±0.03 eV)

(barrier, reaction energy; eV)
- C=CNC(C=C)N(C)C → C=C/C=N/C=C.CNC: 2.03, 0.54
- CCC(=O)C(C)CNC → C=CC(=O)CC.CNC: 3.10, 1.13
- C=CC(N/C=C/C(F)F)N(C)C → C=C/C=N/C=C/C(F)F.CNC: 1.96, 0.62
- CNCC(=S)COCO → CNC.S=C1COCO1: 3.53, 0.26
- CNCC(S)OC → CNC.COC=S: 4.06, 0.53